Isomers, calculated energies in kcal/mol (gas phase, no zero-point energy; best shapes found; ±0.3 kcal/mol)

N#CC(N)=O < N#CC(=N)O < [C-]#[N+]C(N)=O
0.0, 11.6, 15.8